Lowest calculated barriers found (gas phase, no zero-point energy; reactants and products apart; machine-learned potential, ±0.7 kcal/mol)

{"reactant": "C/C(F)=C\\Br.O=c1cncno1", "reactions_kcal_mol": [{"product": "C=C(F)[C@H](Br)[C@H]1NC=NOC1=O", "barrier": 25.9, "reaction_energy": -23.3, "type": "addition"}, {"product": "C=C(F)[C@H](Br)[C@@H]1NC=NOC1=O", "barrier": 29.4, "reaction_energy": -22.7, "type": "addition"}, {"product": "C=C(F)C(Br)N1C=NOC(=O)C1", "barrier": 41.5, "reaction_energy": -17.0, "type": "addition"}, {"product": "C=C(F)[C@H](Br)O[C@@H]1C=NC=NO1", "barrier": 57.7, "reaction_energy": 5.3, "type": "addition"}]}

---

{"reactant": "COC(C=O)OC(C)=S", "reactions_kcal_mol": [{"product": "C=C1O[C@H](OC)[C@@H](O)S1", "barrier": 42.1, "reaction_energy": -2.5}, {"product": "CO/C=C/OSC(C)=O", "barrier": 43.8, "reaction_energy": 18.3, "type": "[3,3] sigmatropic shift"}, {"product": "COC1=COC(C)(S)O1", "barrier": 48.0, "reaction_energy": 9.1}, {"product": "COC(C)=S.O=CC=O", "barrier": 59.4, "reaction_energy": 10.2}, {"product": "CC=S.COC(=O)C=O", "barrier": 63.3, "reaction_energy": 5.3}, {"product": "C=O.CC(=S)O/C=C\\O", "barrier": 64.5, "reaction_energy": 19.1, "type": "loss of formaldehyde"}, {"product": "C=C1OC(OC)COS1", "barrier": 72.3, "reaction_energy": 21.2}]}